[1,2] hydrogen shift, calculated reaction energy and barrier (electronic energies, gas phase; closed-shell steps only; machine-learned potential, ±3 kJ/mol)

(reaction energy, barrier; kJ/mol)
C/N=C1/C(C)CCN1O → C/N=C1/C(C)CC[NH+]1[O-]: 90, 207
ON1[C@@H]2CCC[C@H]1NS2 → [O-][NH+]1C2CCCC1SN2: 90, 226
ClCC1=CNSC1 → ClCC1=CN=[SH]C1: 124, 256
C=CC(C)C#C/N=C/C → C=C/C(C)=C\[C]/N=C\C: 31, 258
CC1=CC=NCC1(C)C → CC1=C[CH-][NH+]=CC1(C)C: 96, 270
CNS/C=C(\C=N)CF → C/N=[SH]/C=C(\C=N)CF: 200, 333